Computed reactions, easiest found (electronic energies, gas phase; relative to separate molecules; products apart, ions in contact; closed-shell steps only; machine-learned potential)

product, barrier, reaction energy (kcal/mol)

Reactions of CC#C/C(Br)=C\C
C=CC(Br)=C=CC	50.6 ± 0.5	2.9 ± 0.5
CC=C=C=C(C)Br	58.2 ± 0.5	9.2 ± 0.5
Br.C=C=C=C=CC	61.8 ± 0.6	38.6 ± 0.6
Br.CC#CC#CC	62.6 ± 0.5	26.5 ± 0.6
C=C=C=C(Br)CC	73.6 ± 0.5	11.5 ± 0.5
C=CC1=C(Br)C1C	76.3 ± 0.5	20.7 ± 0.5

Reactions of CSC(=O)CCF
C=CC(=O)SC.F	59.2 ± 0.5	11.8 ± 0.5
COC(=S)CCF	64.5 ± 0.5	13.8 ± 0.5
CS.O=C=CCF	66.8 ± 0.5	35.7 ± 0.5
CS/C(O)=C/CF	68.5 ± 0.5	19.8 ± 0.5
C=C.CSC(=O)F	71.8 ± 0.5	17.4 ± 0.5

Reactions of C=CC=C=NCC
CC/N=C1\C=CC1	38.3 ± 0.5	1.4 ± 0.5
C=C.C=CCC#N	40.4 ± 0.5	0.0 ± 0.5
CCC/C=C\C#N	48.4 ± 2.1	-29.4 ± 0.5
C/C=C\[C]/N=C\C	57.6 ± 0.6	21.4 ± 0.5
C=CCC1=NC1C	87.7 ± 0.5	11.4 ± 0.5

Reactions of CO/C(C)=C(/O)Cl
COC(C)=C=O.Cl	50.5 ± 0.5	17.7 ± 0.5
COC(C)C(=O)Cl	59.5 ± 0.5	-19.9 ± 0.5
C=C(OC)C(=O)Cl.[H][H]	60.7 ± 0.5	14.8 ± 0.5
CC(=O)C(C)(O)Cl	73.1 ± 0.5	-33.2 ± 0.5
C=C=C(O)Cl.CO	78.4 ± 0.5	34.3 ± 0.5

Reactions of C=C1CNCC1(C)O
C=C1CNCC1=C.O	66.2 ± 0.6	14.9 ± 0.6
C=C1CNC=C1C.O	68.0 ± 0.6	4.8 ± 0.6
C=NC/C(C)=C(\C)O	74.9 ± 2.1	10.3 ± 0.6
C[C@@]1(O)CN2C[C@]21C	91.5 ± 0.6	25.8 ± 0.6

Reactions of CC1=N[C@@H](C=S)S[C@H](C)C1
C=C(C)/N=C\C=S.CC=S	55.9 ± 0.8	45.2 ± 0.7
CC(=S)CC(C)/N=C/C=S	66.8 ± 0.7	17.5 ± 0.7
C=C1C[C@@H](C)S[C@H](C=S)N1	68.8 ± 0.7	9.6 ± 0.7
CC1=C[C@@H](C)S[C@H](C=S)N1	75.5 ± 0.7	4.4 ± 0.7
C=CC/C(C)=N\C(S)C=S	80.5 ± 0.7	24.5 ± 0.7

Reactions of CC(C)=C=C=CO
CC(C)=C=CC=O	48.2 ± 0.4	-19.2 ± 0.3
CC(C)C#CC=O	50.0 ± 0.3	-12.1 ± 0.3
C#CC(O)=C(C)C	67.8 ± 0.3	-8.5 ± 0.3

Reactions of O=[N+]([O-])c1ccc[nH]1.P
ON(OP)c1ccc[nH]1	38.0 ± 2.1	-6.3 ± 0.6
O=Nc1ccc[nH]1.O=[PH3]	42.5 ± 2.1	-24.2 ± 0.6
P.[O-]/[N+](O)=C1\C=CC=N1	45.0 ± 0.6	17.5 ± 0.6
O=[N+]([O-])[C@@H]1C=C[C@@H](P)N1	49.1 ± 0.6	0.7 ± 0.6

Reactions of C#CCSC(=O)CC(F)F
C=C=COC(=S)CC(F)F	46.9 ± 0.8	14.1 ± 0.7
C=C1CS/C(=C/C(F)F)O1	63.4 ± 2.1	-10.5 ± 0.7
C#CCS/C(O)=C/C(F)F	69.6 ± 0.7	17.7 ± 0.7
C#CCSC(=O)C(F)CF	101.8 ± 0.8	10.9 ± 0.7

Reactions of CCSC1=CCC=CC1
C=C.S=C1CC=CCC1	48.9 ± 0.7	24.6 ± 0.6
CCS[C@@]12C=CC[C@@H]1C2	63.2 ± 0.6	12.0 ± 0.6

Reactions of C[O+]1[BH2-]C[C@@H](CN)[C@H]1N
C[O+]([BH2-]CCCN)C=N	106.0 ± 0.6	17.7 ± 0.6

Reactions of CCC12CN1P2.ClC1=CCN=C1
CC[C@@]12CN1P2[C@@H]1CN=C[C@H]1Cl	31.8 ± 0.9	-24.1 ± 0.8
CCC12C[N+]1=P2.ClC1=C[N-]CC1	33.0 ± 2.2	29.3 ± 2.2
CCC12CN1[P-]2.ClC1=CC[NH+]=C1	34.0 ± 2.2	33.3 ± 2.2
CC[C@@]12CN1P2[C@@H]1NCC=C1Cl	34.0 ± 2.2	-15.3 ± 0.8